Computed reactions, easiest found (gas phase, no zero-point energy; reactants and products apart; closed-shell steps only)

Reactions of C1N[C@@H]1[C@@H]1CO1
1. C=[NH+][CH-]C1CO1; Ea = 47.7 ± 0.5 kcal/mol; ΔE +20.6 ± 0.4 kcal/mol
2. O=CCC1CN1; Ea = 53.5 ± 2.0 kcal/mol; ΔE -21.4 ± 0.4 kcal/mol
3. N=CCC1CO1; Ea = 61.9 ± 2.0 kcal/mol; ΔE -15.4 ± 0.4 kcal/mol
4. CC(=O)C1CN1; Ea = 62.7 ± 2.1 kcal/mol; ΔE -30.7 ± 0.4 kcal/mol
5. OC[C@@H]1[C@H]2N[C@@H]12; Ea = 64.6 ± 0.4 kcal/mol; ΔE +14.7 ± 0.4 kcal/mol
6. C/N=C/C1CO1; Ea = 67.2 ± 0.4 kcal/mol; ΔE -11.2 ± 0.4 kcal/mol
7. C1O[C-]1C1C[NH2+]1; Ea = 72.5 ± 0.4 kcal/mol; ΔE +68.5 ± 0.4 kcal/mol
8. OC/C=C1\CN1; Ea = 73.2 ± 0.4 kcal/mol; ΔE -1.0 ± 0.4 kcal/mol

* * *

Reactions of CCO[C@@H](C)[C@@H](C)C(=N)N
1. C=COCC.CC=C(N)N; Ea = 66.7 ± 0.7 kcal/mol; ΔE +32.7 ± 0.7 kcal/mol
2. CCO[C@@H](C)[C@@H](C)C#N.N; Ea = 67.4 ± 0.7 kcal/mol; ΔE +9.2 ± 0.7 kcal/mol
3. CCOC(C)CC.N=C=N; Ea = 97.7 ± 0.7 kcal/mol; ΔE +23.6 ± 0.7 kcal/mol
4. C[C@@H]1OCCN[C-]([NH3+])[C@@H]1C; Ea = 103.8 ± 0.7 kcal/mol; ΔE +70.4 ± 0.7 kcal/mol
5. CCOC(C)CC.N#CN; Ea = 104.3 ± 0.7 kcal/mol; ΔE +20.2 ± 0.7 kcal/mol

* * *

Reactions of C1N[C@@H]1[C@H]1CO1.C=CC=C
1. C/C=C\C[C@H]1O[C@H]1[C@@H]1CN1; Ea = 55.3 ± 0.7 kcal/mol; ΔE -24.2 ± 0.7 kcal/mol
2. C/C=C\C[C@@]1([C@H]2CO2)CN1; Ea = 55.3 ± 2.1 kcal/mol; ΔE -25.3 ± 0.7 kcal/mol
3. C/C=C\C[C@H]1N[C@@H]1[C@H]1CO1; Ea = 58.5 ± 0.7 kcal/mol; ΔE -24.0 ± 0.7 kcal/mol

* * *

Reactions of CC(=O)C1CN1.CO
1. C.COC(=O)C1CN1; Ea = 68.3 ± 0.6 kcal/mol; ΔE -14.6 ± 0.6 kcal/mol

* * *

Reactions of [SiH3]C[C@@H](Cl)[C@@H]1C=NOCC1
1. Cl.[SiH3]C/C=C1/C=NOCC1; Ea = 50.1 ± 0.7 kcal/mol; ΔE +11.6 ± 0.7 kcal/mol
2. Cl.[SiH3]/C=C/C1C=NOCC1; Ea = 54.6 ± 0.7 kcal/mol; ΔE +17.7 ± 0.7 kcal/mol
3. C=C.O=N/C=C/C(Cl)C[SiH3]; Ea = 63.9 ± 0.7 kcal/mol; ΔE +47.8 ± 0.7 kcal/mol
4. C=C[C@@H](CN=O)[C@H](Cl)C[SiH3]; Ea = 89.6 ± 0.7 kcal/mol; ΔE +26.1 ± 0.7 kcal/mol
5. N=C1OCC[C@@H]1[C@H](Cl)C[SiH3]; Ea = 90.3 ± 0.7 kcal/mol; ΔE -40.6 ± 0.7 kcal/mol

* * *

Reactions of C=C(S)N=N.O=c1ncoo1
1. O=C1OOC2NN=C(S)CN12; Ea = 24.3 ± 0.8 kcal/mol; ΔE -30.3 ± 0.8 kcal/mol
2. SC1=NNC2(N=COO2)OC1; Ea = 33.5 ± 0.8 kcal/mol; ΔE -12.8 ± 0.8 kcal/mol
3. N/N=C(/S)Cc1nc(=O)oo1; Ea = 35.5 ± 0.8 kcal/mol; ΔE -34.2 ± 0.8 kcal/mol
4. N=NC(=S)CN1COOC1=O; Ea = 47.8 ± 0.8 kcal/mol; ΔE -4.7 ± 0.8 kcal/mol
5. N=NC(=S)COC1N=COO1; Ea = 59.9 ± 0.8 kcal/mol; ΔE +15.0 ± 0.8 kcal/mol